Lowest calculated barriers found (gas phase, no zero-point energy; products apart; ±3 kJ/mol)

CCO[C@](O)([SiH3])[C@H](C)OC
* CCO.COC(C)C(=O)[SiH3], reaction energy 48 kJ/mol; activation energy 193 kJ/mol  (loss of ethanol)
* CCO.COC(C)C(O)=[SiH2], reaction energy 151 kJ/mol; activation energy 260 kJ/mol  (loss of ethanol)
* CCOC(=[SiH2])C(C)OC.O, reaction energy 159 kJ/mol; activation energy 280 kJ/mol  (loss of water)